Lowest calculated barriers found (electronic energies, gas phase; reactants and products apart; closed-shell steps only; from a machine-learned potential)

**C1NC2=[PH]3NC123.CN1OSC1=O**
* CN1OSC1OP12=C3NCC31N2, ΔE = -13.8 ± 0.8 kcal/mol, barrier 43.9 ± 0.9 kcal/mol


**O=C(Cl)/N=C(/F)C(O)CCF**
* O=C(CCF)C(F)/N=C(\O)Cl, ΔE = 4.6 ± 0.8 kcal/mol, barrier 42.9 ± 0.8 kcal/mol
* C=CF.O=CC(F)NC(=O)Cl, ΔE = 17.3 ± 0.8 kcal/mol, barrier 69.3 ± 0.8 kcal/mol


**C=N[C@@]1(CC)C[C@@H]1NN**
* CCC(/C=C/NN)=N/C, ΔE = -15.2 ± 0.6 kcal/mol, barrier 46.7 ± 0.6 kcal/mol
* C=C(NN)/C(CC)=N\C, ΔE = -13.5 ± 0.6 kcal/mol, barrier 56.9 ± 0.6 kcal/mol
* C=NC(C)(/C=N/N)CC, ΔE = -17.9 ± 0.6 kcal/mol, barrier 58.0 ± 0.6 kcal/mol
* C=N/C(=C\C)CCNN, ΔE = -6.8 ± 0.6 kcal/mol, barrier 60.2 ± 2.1 kcal/mol


**N#CSNCl.N=CC=C=C=S**
* S=C=C1C=CNC(SNCl)=N1, ΔE = -45.5 ± 0.8 kcal/mol, barrier 24.0 ± 0.8 kcal/mol
* N=CC1C#CSN=C1SNCl, ΔE = 9.2 ± 0.8 kcal/mol, barrier 30.0 ± 0.8 kcal/mol
* N=C(NC=C=C=C=S)SNCl, ΔE = -11.4 ± 0.8 kcal/mol, barrier 41.8 ± 0.8 kcal/mol


**CC/C=C(\CC(=O)O)SC**
* C/C=C\C1(SC)CC1(O)O, ΔE = 36.5 ± 0.7 kcal/mol, barrier 60.7 ± 0.7 kcal/mol
* CC/C=C(\C=C(O)O)SC, ΔE = 16.4 ± 0.7 kcal/mol, barrier 63.6 ± 0.7 kcal/mol
* CC[C@@H]1[C@@H](SC)[C@H]1C(=O)O, ΔE = 5.5 ± 0.7 kcal/mol, barrier 69.6 ± 0.7 kcal/mol
* CC/C=C(\C)SC.O=C=O, ΔE = -5.4 ± 0.7 kcal/mol, barrier 77.1 ± 0.7 kcal/mol
* C.C=C/C(=C\C(=O)O)SC, ΔE = 18.1 ± 0.7 kcal/mol, barrier 78.5 ± 2.1 kcal/mol
* CSC1=CC(C)C(=O)C1.O, ΔE = 12.5 ± 0.7 kcal/mol, barrier 79.6 ± 0.7 kcal/mol
* C.C=C/C(=C/C(=O)O)SC, ΔE = 18.9 ± 0.7 kcal/mol, barrier 80.1 ± 0.7 kcal/mol


**CC[C@@](Cl)(C(=O)O)[C@@H](O)S**
* CCC(Cl)(C=S)C(=O)O.O, ΔE = 15.1 ± 0.7 kcal/mol, barrier 34.4 ± 0.7 kcal/mol
* CCC(Cl)(C=O)C(=O)O.S, ΔE = 13.7 ± 0.7 kcal/mol, barrier 52.5 ± 0.7 kcal/mol
* CCC(Cl)C(=O)O.OC=S, ΔE = 10.0 ± 0.7 kcal/mol, barrier 78.8 ± 0.7 kcal/mol


**C#CC1(C)CC1.C/C(Br)=C(/N)F**
* CC1(/C=C/C(C)(Br)C(=N)F)CC1, ΔE = -44.7 ± 0.8 kcal/mol, barrier 29.6 ± 0.8 kcal/mol


**C/C=C/C(=N)C(C)=O**
* CC(=O)C1=CC(C)N1, ΔE = 17.2 ± 0.6 kcal/mol, barrier 44.7 ± 0.6 kcal/mol
* C/C=C/C1=NC1(C)O, ΔE = 26.6 ± 0.6 kcal/mol, barrier 57.7 ± 2.1 kcal/mol
* C=C/C=C(\N)C(C)=O, ΔE = -3.8 ± 0.6 kcal/mol, barrier 63.5 ± 0.6 kcal/mol
* C/C=C/C#N.CC=O, ΔE = 10.9 ± 0.6 kcal/mol, barrier 82.9 ± 0.6 kcal/mol
* C=CC.CC(=O)C#N, ΔE = 17.0 ± 0.6 kcal/mol, barrier 105.0 ± 2.1 kcal/mol